Easiest reactions found, calculated (gas phase, no zero-point energy; relative to separate molecules; products apart, ions in contact; ±0.6 kcal/mol)

Reactant: NOC(F)SBr.O=[S+]/C=C1C=C/1[O-]
Product: N=Cc1csoc1=O.OC(F)SBr
Barrier: 19.4 kcal/mol
Reaction energy: -97.2 kcal/mol

Reactant: NOC(F)SBr.O=[S+]/C=C1C=C/1[O-]
Product: O=S(Br)/C=C1C=C/1[O-].[NH3+]OC(F)=S
Barrier: 51.5 kcal/mol
Reaction energy: -15.1 kcal/mol

Reactant: C=CSC(C)CF
Product: C=CCF.CC=S
Barrier: 48.4 kcal/mol
Reaction energy: +23.6 kcal/mol

Reactant: C=CSC(C)CF
Product: C/C=C\F.CC=S
Barrier: 52.2 kcal/mol
Reaction energy: +20.5 kcal/mol

Reactant: C=CSC(C)CF
Product: C=CSC(=C)C.F
Barrier: 64.0 kcal/mol
Reaction energy: +11.7 kcal/mol

Reactant: C=CSC(C)CF
Product: C[C@@H]1C[C@@H](CF)S1
Barrier: 84.0 kcal/mol
Reaction energy: -5.3 kcal/mol

Reactant: C=CSC(C)CF
Product: C[C@@H]1CC[C@H](F)S1
Barrier: 90.9 kcal/mol
Reaction energy: -23.0 kcal/mol

Reactant: C=C(C)CC(C)(Cl)CC
Product: C=C(C)C/C(C)=C/C.Cl
Barrier: 48.5 kcal/mol
Reaction energy: +18.1 kcal/mol

Reactant: C=C(C)CC(C)(Cl)CC
Product: C=C(C)CC(=C)CC.Cl
Barrier: 48.9 kcal/mol
Reaction energy: +19.3 kcal/mol

Reactant: C=C(C)CC(C)(Cl)CC
Product: C=C(C)C/C(C)=C\C.Cl
Barrier: 54.3 kcal/mol
Reaction energy: +18.1 kcal/mol

Reactant: C=C(C)CC(C)(Cl)CC
Product: C=C(C)C.C=C(Cl)CC
Barrier: 61.0 kcal/mol
Reaction energy: +23.8 kcal/mol

Reactant: C=C(C)CC(C)(Cl)CC
Product: CC[C@@](C)(Cl)[C@H]1C[C@H]1C
Barrier: 79.3 kcal/mol
Reaction energy: +9.5 kcal/mol

Reactant: C=C(C)CC(C)(Cl)CC
Product: CC[C@@]1(Cl)CC[C@@H](C)C1
Barrier: 105.1 kcal/mol
Reaction energy: -15.8 kcal/mol

Reactant: C=CN(C)C(C)SC
Product: C=CN(C)C=C.CS
Barrier: 52.3 kcal/mol
Reaction energy: +20.5 kcal/mol

Reactant: C=CN(C)C(C)SC
Product: C/C=N\C.C=CSC
Barrier: 59.2 kcal/mol
Reaction energy: +19.6 kcal/mol

Reactant: C=CN(C)C(C)SC
Product: C/C=N/C.C=CSC
Barrier: 59.4 kcal/mol
Reaction energy: +16.1 kcal/mol

Reactant: C=CN(C)C(C)SC
Product: C[C@@H]1CS[C@H](C)N1C
Barrier: 72.9 kcal/mol
Reaction energy: -16.7 kcal/mol

Reactant: C=CN(C)C(C)SC
Product: CC1SCC[CH-][NH+]1C
Barrier: 83.4 kcal/mol
Reaction energy: +45.1 kcal/mol

Reactant: C=CN(C)C(C)SC
Product: C=C[NH+]([CH2-])C(C)SC
Barrier: 91.0 kcal/mol
Reaction energy: +68.5 kcal/mol